Isomers, calculated energies in eV (electronic energies, gas phase; best shapes found; ±0.03 eV)

| isomer | energy |
|---|---|
| CO[C@]1(O)CCC[C@H]1CN | 0.00 |
| CO[C@]1(O)C[C@H](C)[C@H]1CN | 0.70 |
| C=C[C@@H](CN)[C@](C)(O)OC | 0.83 |
| CO[C@@]1(C)O[C@H](C)[C@H]1CN | 0.94 |